Partners for O=S(=O)(Cl)CC(F)(F)F: lowest calculated barriers found (gas phase, electronic energies; relative to separate molecules; products apart, ions in contact; closed-shell steps only; machine-learned potential, ±0.8 kcal/mol)

| partner | products | barrier (kcal/mol) | reaction energy (kcal/mol) |
|---|---|---|---|
| N,N-dimethylvinylamine | CC=[N+](C)C.O=S([O-])(Cl)=CC(F)(F)F | 14.7 | +7.5 |
| dimethylborane | CB(C)O[SH](=O)(Cl)CC(F)(F)F | 17.5 | +0.9 |
| methylborane | CBO[SH](=O)(Cl)CC(F)(F)F | 18.0 | +0.4 |
| dimethylamine | C[NH+](C)S(=O)([O-])=CC(F)(F)F.Cl | 24.9 | +14.2 |
| imidazole | O=S(=O)(CC(F)(F)F)n1cc[nH+]c1.[Cl-] | 30.8 | +0.9 |
| cyclopentadiene | O=S(Cl)(=CC(F)(F)F)OC1C=CCC1 | 41.6 | +26.4 |
| hydrogen bromide | Cl.O=S(=O)(Br)CC(F)(F)F | 43.9 | -2.0 |
| formic acid | O=S(Cl)(=CC(F)(F)F)OC(O)O | 44.9 | +43.3 |
| pyrrole | O=S(O)(Cl)(CC(F)(F)F)n1cccc1 | 62.3 | +47.7 |
| phosphine | O=S(O)(P)(Cl)CC(F)(F)F | 65.2 | +41.4 |